Lowest calculated barriers found (electronic energies, gas phase; products apart, ions in contact; closed-shell steps only; from a machine-learned potential)

Reactant: C=CC12CCC(CC1)CC2
Product: C=C=C1CCC(CC)CC1
Reaction energy: 21.8 ± 0.4 kcal/mol
Barrier: 125.8 ± 0.4 kcal/mol

Reactant: C[C@@]1(C#CBr)C[C@H]1[SiH3]
Product: CC(=C=CBr)CC=[SiH2]
Reaction energy: 7.2 ± 0.6 kcal/mol
Barrier: 55.9 ± 0.6 kcal/mol

Reactant: C[C@@]1(C#CBr)C[C@H]1[SiH3]
Product: C[C@]12C[C@]1([SiH3])/C2=C/Br
Reaction energy: -1.0 ± 0.6 kcal/mol
Barrier: 81.9 ± 2.1 kcal/mol

Reactant: C[C@@]1(C#CBr)C[C@H]1[SiH3]
Product: C[C@@]12/C(=C\Br)[C@@H]1[C@H]2[SiH3]
Reaction energy: 5.6 ± 0.6 kcal/mol
Barrier: 85.5 ± 2.1 kcal/mol

Reactant: CCN(S)N1CCC1
Product: CCN([S-])[NH+]1CCC1
Reaction energy: 18.6 ± 0.6 kcal/mol
Barrier: 30.0 ± 0.6 kcal/mol

Reactant: CCNN=C=C(N)C(O)F
Product: CC=N.N#C[C@@H](N)[C@H](O)F
Reaction energy: -30.1 ± 0.7 kcal/mol
Barrier: 27.6 ± 0.7 kcal/mol

Reactant: CCNN=C=C(N)C(O)F
Product: CCN[NH+]=C=C(N)C([O-])F
Reaction energy: 29.4 ± 0.7 kcal/mol
Barrier: 31.2 ± 0.7 kcal/mol

Reactant: CCNN=C=C(N)C(O)F
Product: CCNN=C=C(N)C=O.F
Reaction energy: 4.8 ± 0.7 kcal/mol
Barrier: 40.2 ± 0.7 kcal/mol

Reactant: CCNC(C)(O)CO
Product: CC(=O)CO.CCN
Reaction energy: 11.2 ± 0.6 kcal/mol
Barrier: 40.0 ± 0.6 kcal/mol

Reactant: CCNC(C)(O)CO
Product: CCN/C(C)=C\O.O
Reaction energy: 14.7 ± 0.6 kcal/mol
Barrier: 55.3 ± 0.6 kcal/mol

Reactant: CCNC(C)(O)CO
Product: CC/N=C(/C)CO.O
Reaction energy: 17.1 ± 0.6 kcal/mol
Barrier: 63.2 ± 0.6 kcal/mol

Reactant: CCNC(C)(O)CO
Product: C=C(O)CO.CCN
Reaction energy: 24.3 ± 0.6 kcal/mol
Barrier: 74.5 ± 0.6 kcal/mol

Reactant: CCNC(C)(O)CO
Product: C=C.CC(N)(O)CO
Reaction energy: 19.3 ± 0.6 kcal/mol
Barrier: 76.2 ± 0.6 kcal/mol

Reactant: CCNC(C)(O)CO
Product: C=C(CO)NCC.O
Reaction energy: 15.6 ± 0.6 kcal/mol
Barrier: 78.9 ± 0.6 kcal/mol

Reactant: CC1(C(=N)SS)OP1
Product: CC1(C(=[NH2+])SS)O[P-]1
Reaction energy: 37.5 ± 2.1 kcal/mol
Barrier: 40.3 ± 0.6 kcal/mol

Reactant: CC1(C(=N)SS)OP1
Product: CC1(C(=N)[SH]=S)OP1
Reaction energy: 27.1 ± 0.6 kcal/mol
Barrier: 54.2 ± 0.6 kcal/mol

Reactant: CC1(C(=N)SS)OP1
Product: CPC(=O)C(=N)SS
Reaction energy: -6.5 ± 0.6 kcal/mol
Barrier: 70.5 ± 2.1 kcal/mol

Reactant: COC(=S)C(C)(C)Br
Product: Br.C=C(C)C(=S)OC
Reaction energy: 18.4 ± 0.6 kcal/mol
Barrier: 49.4 ± 0.6 kcal/mol

Reactant: COC(=S)C(C)(C)Br
Product: CSC(=O)C(C)(C)Br
Reaction energy: -13.6 ± 0.6 kcal/mol
Barrier: 50.3 ± 0.6 kcal/mol

Reactant: COC(=S)C(C)(C)Br
Product: COC1=[S+]C1(C)C.[Br-]
Reaction energy: 50.1 ± 0.6 kcal/mol
Barrier: 52.1 ± 0.6 kcal/mol

Reactant: COC(=S)C(C)(C)Br
Product: C=C(C)C(S)(Br)OC
Reaction energy: 18.1 ± 0.6 kcal/mol
Barrier: 62.4 ± 0.7 kcal/mol

Reactant: COC(=S)C(C)(C)Br
Product: CO/C(SC)=C(/C)Br
Reaction energy: 18.8 ± 0.6 kcal/mol
Barrier: 92.2 ± 2.1 kcal/mol

Reactant: C=C(C(C)NN)N(C)C
Product: C/C=C(/C)N(C)C.N=N
Reaction energy: 19.2 ± 0.6 kcal/mol
Barrier: 48.3 ± 0.6 kcal/mol

Reactant: C=C(C(C)NN)N(C)C
Product: C=C(C(C)=N)N(C)C.N
Reaction energy: -17.6 ± 0.6 kcal/mol
Barrier: 65.5 ± 0.6 kcal/mol

Reactant: C=C(C(C)NN)N(C)C
Product: C=C(CCNN)N(C)C
Reaction energy: 1.3 ± 0.6 kcal/mol
Barrier: 118.2 ± 0.7 kcal/mol